Loss of hydrogen bromide, calculated barrier and reaction energy (gas phase, no zero-point energy; products apart; closed-shell steps only)

(barrier, reaction energy; kcal/mol)
CCC(C)(Br)CCN | Br.C=C(CC)CCN | 45.0 ± 0.6 | 22.4 ± 0.6
C[SiH](C=O)CBr | Br.C=[Si](C)C=O | 68.9 ± 2.5 | 36.2 ± 0.4
N[C@](O)(Br)[C@H](Cl)BO | Br.NC(=O)C(Cl)BO | 9.1 ± 0.6 | -5.5 ± 0.6
CO[C@]1(N)[C@H](C)[C@H]1Br | Br.CO[C@@H]1C(=N)[C@@H]1C | 77.5 ± 0.6 | 32.8 ± 0.6
CCC[C@H]1CC[C@]1(Br)CO | Br.CCCC1CC=C1CO | 55.1 ± 0.7 | 27.3 ± 0.7
N/N=C1/[C@H](O)N[C@@](Cl)(Br)[C@@H]1F | Br.N/N=C1\C(F)=C(Cl)NC1O | 28.5 ± 0.8 | 17.9 ± 0.8
C=C(CC)CC(Br)CO | Br.C=C(/C=C/CO)CC | 51.0 ± 0.7 | 19.6 ± 0.7
C=C(OCN)C(C)Br | Br.C=CC(=C)OCN | 52.2 ± 0.6 | 19.2 ± 0.6
CCC(C)(Br)CCN | Br.CC/C(C)=C\CN | 43.1 ± 0.6 | 21.7 ± 0.6
N/N=C1/[C@H](O)N[C@@](Cl)(Br)[C@@H]1F | Br.N/N=C1\[C@@H](F)C(Cl)=N[C@H]1O | 23.2 ± 0.8 | 13.9 ± 0.8
C/C(=C1\CN=C1F)C(C)(O)Br | Br.CC(=O)/C(C)=C1/CN=C1F | 26.7 ± 0.8 | 10.8 ± 0.8
CC1(Br)CCNS1 | Br.C=C1CCNS1 | 31.2 ± 0.5 | 19.4 ± 0.5